Easiest reactions found, calculated (electronic energies, gas phase; reactants and products apart; machine-learned potential)

product, reaction energy, barrier (kcal/mol)

C=CS(C)(=O)=O.CS
CSCC=S(C)(=O)O	17 ± 1	25 ± 1  (addition)
CSC1CS1(C)(=O)O	48 ± 1	58 ± 1
CS(=O)(O)=CCCS	19 ± 1	67 ± 1  (addition)
CS(=O)(=O)CCCS	-29 ± 1	81 ± 1  (addition)

OC1=C2OCSC12
C=S.O=C1C=C1O	-6 ± 1	12 ± 1  (retro-[4+2] cycloaddition)

[O-]C1=C2[S+]3OC23CN1
O=C1CNC(=O)C1=S	-40 ± 1	19 ± 2
OC1=NCC23O[S+]2[C-]13	12 ± 1	52 ± 1  ([1,3] hydrogen shift)
N=CC1OSC1=C=O	26 ± 1	56 ± 1

C=C(O)/C=C/O.OC/C=C(/F)Br
O=C(/C=C/O)CC(F)(Br)CCO	-40 ± 1	26 ± 1  (addition)
C=C(O)[C@H](C=O)[C@H](CO)[C@H](F)Br	-31 ± 1	33 ± 1  (addition)
C/C(O)=C\C(O)OC/C=C(/F)Br	-18 ± 1	35 ± 1  (addition)

C#CC(C)N=C.C=CC(=C)NO
C#C/C(C)=N\CC(C)(C=C)NO	-27 ± 1	31 ± 1  (addition)
C=NC(C)=C=CCCC(=C)NO	-28 ± 1	34 ± 1  (addition)

C=C(CCC)C(S)(Cl)CF
C=C(CCC)C(=S)CF.Cl	10 ± 1	38 ± 1  (loss of hydrogen chloride)
C=C(CCC)[C-](CF)[SH+]Cl	27 ± 1	39 ± 1  ([1,2] shift of a group)
C=C(CCC)/C(S)=C/F.Cl	12 ± 1	46 ± 1  (loss of hydrogen chloride)
CCC[C@]1(C)S[C@]1(Cl)CF	-6 ± 1	48 ± 1
CCC[C@H]1CS[C@]1(Cl)CF	-8 ± 1	60 ± 2
C=C(CCC)C(=S)Cl.CF	15 ± 1	84 ± 2  (loss of fluoromethane)

C#N.C=CC(F)F
N=CCC=C(F)F	-6 ± 1	42 ± 1  (addition)
C=NCC=C(F)F	3 ± 1	50 ± 1  (addition)
FC(F)C1C=NC1	1 ± 1	68 ± 2  ([2+2] cycloaddition)
FC(F)C1CC=N1	-2 ± 1	70 ± 2  ([2+2] cycloaddition)
C=CC(F)/N=C\F	-6 ± 1	75 ± 1
CC(C#N)C(F)F	-30 ± 1	76 ± 1  (addition)
N#CCCC(F)F	-32 ± 1	78 ± 1  (addition)

CC(=O)N/C=C/OS(C)(=O)=O
C/C(O)=N\C=C\OS(C)(=O)=O	10 ± 1	48 ± 1  ([1,3] hydrogen shift)
C=S(=O)(O)O/C=C/NC(C)=O	47 ± 1	68 ± 1  ([1,3] hydrogen shift)
CC(=O)/N=C/COS(C)(=O)=O	5 ± 1	71 ± 1  ([1,3] hydrogen shift)